Computed reactions, easiest found (gas phase, no zero-point energy; reactants and products apart; closed-shell steps only)

From C=C1CCCNC1=N
* C=C1CCCN=C1N, reaction energy -2.3 ± 0.6 kcal/mol, Ea = 43.8 ± 0.6 kcal/mol  ([1,3] hydrogen shift)
* C=C(C#N)CCCN, reaction energy 8.9 ± 0.6 kcal/mol, Ea = 64.7 ± 0.6 kcal/mol
* C=CCC(=C)C(=N)N, reaction energy 14.4 ± 0.6 kcal/mol, Ea = 82.7 ± 0.6 kcal/mol
* C=C(C=N)CCC=N, reaction energy 19.7 ± 0.6 kcal/mol, Ea = 92.0 ± 0.7 kcal/mol
* CC12CCCN1C2=N, reaction energy 25.7 ± 0.6 kcal/mol, Ea = 95.5 ± 0.6 kcal/mol
* C=CCCCNC#N, reaction energy 17.2 ± 0.6 kcal/mol, Ea = 105.5 ± 0.6 kcal/mol
* C=NC(=N)C(=C)CC, reaction energy 21.2 ± 0.6 kcal/mol, Ea = 114.3 ± 0.6 kcal/mol

From FC1CNCC(=S)O1
* F[C@@H]1CN2C[C@@]2(S)O1, reaction energy 18.4 ± 0.6 kcal/mol, Ea = 56.6 ± 0.6 kcal/mol
* O=C(S)CN/C=C/F, reaction energy 6.0 ± 0.6 kcal/mol, Ea = 59.6 ± 0.6 kcal/mol
* F.S=C1CNC=CO1, reaction energy 11.0 ± 0.6 kcal/mol, Ea = 60.6 ± 0.6 kcal/mol  (loss of hydrogen fluoride)
* FC1CNC=C(S)O1, reaction energy 1.0 ± 0.6 kcal/mol, Ea = 61.8 ± 0.6 kcal/mol  ([1,3] hydrogen shift)
* O=C(F)CNCC=S, reaction energy -2.6 ± 0.6 kcal/mol, Ea = 67.8 ± 0.6 kcal/mol
* O=C1CNCC(F)S1, reaction energy -12.0 ± 0.6 kcal/mol, Ea = 68.8 ± 2.1 kcal/mol  ([1,3] shift of a group)
* OC(F)CNC=C=S, reaction energy 18.7 ± 0.6 kcal/mol, Ea = 77.5 ± 0.6 kcal/mol
* OC(=S)CN/C=C/F, reaction energy 8.5 ± 0.6 kcal/mol, Ea = 77.7 ± 0.6 kcal/mol

From CC(=C=O)CP.NNCC(O)F
* CC(=C=O)C[PH2](F)C(O)CNN, reaction energy -6.1 ± 0.8 kcal/mol, Ea = 64.7 ± 0.8 kcal/mol

From COC(C)(CN)CO
* C/C(=C/O)CN.CO, reaction energy 14.1 ± 0.6 kcal/mol, Ea = 76.0 ± 0.6 kcal/mol  (loss of methanol)
* C/C(=C\O)CN.CO, reaction energy 18.0 ± 0.6 kcal/mol, Ea = 76.4 ± 0.6 kcal/mol  (loss of methanol)
* C=O.COC(C)CN, reaction energy 23.7 ± 0.6 kcal/mol, Ea = 101.1 ± 0.6 kcal/mol  (loss of formaldehyde)
* CCC(O)(CN)OC, reaction energy -8.8 ± 0.6 kcal/mol, Ea = 101.8 ± 0.6 kcal/mol
* C=N.COC(C)CO, reaction energy 25.7 ± 0.6 kcal/mol, Ea = 111.6 ± 0.6 kcal/mol

From C=C1CNCO1.CN1PC1=C=S
* C=NCC(=C)OPN(C)C#CS, reaction energy -23.0 ± 0.8 kcal/mol, Ea = 21.2 ± 0.8 kcal/mol
* CN1P[C@@]12[C]S[C@@]1(CNCO1)C2, reaction energy -13.4 ± 0.8 kcal/mol, Ea = 23.2 ± 0.9 kcal/mol  ([3+2] cycloaddition)

From CC(=O)OC(C)Cc1ccc(C#N)cc1
* C=CCc1ccc(C#N)cc1.CC(=O)O, reaction energy 19.2 ± 1.1 kcal/mol, Ea = 51.9 ± 1.1 kcal/mol  (loss of acetic acid)

From C[C@@H](CC#N)OC(=O)C[C@H]1CO1
* C=CCC#N.O=C(O)CC1CO1, reaction energy 19.1 ± 0.8 kcal/mol, Ea = 54.5 ± 0.8 kcal/mol
* CC(CC#N)OC(=O)/C=C/CO, reaction energy -11.2 ± 0.8 kcal/mol, Ea = 56.2 ± 0.8 kcal/mol
* CC(CC#N)OC(=O)/C=C\CO, reaction energy -11.5 ± 0.8 kcal/mol, Ea = 56.9 ± 0.8 kcal/mol
* CC(CC#N)OC(=O)CCC=O, reaction energy -24.9 ± 0.8 kcal/mol, Ea = 63.6 ± 2.2 kcal/mol
* C/C=C/C#N.O=C(O)CC1CO1, reaction energy 15.6 ± 0.8 kcal/mol, Ea = 67.7 ± 0.8 kcal/mol

From CNSCS.FC1=C2OC12
* CNSCSC1OC=C1F, reaction energy -76.4 ± 0.7 kcal/mol, Ea = 4.1 ± 0.7 kcal/mol

From C=CC(N=O)=C(CC)CC
* C/C=C(CC)/C(=C\C)N=O, reaction energy -1.9 ± 0.7 kcal/mol, Ea = 37.2 ± 0.7 kcal/mol  ([1,5] hydrogen shift)
* C=C(CC)/C(=C\CC)N=O, reaction energy -1.6 ± 0.7 kcal/mol, Ea = 70.2 ± 0.7 kcal/mol  ([1,5] shift of a group)

From C=C1C[C@@H](C)[C@@H](C)[C@H](Cl)[C@@H]1C
* C=C1C[C@@H](C)C(C)=C[C@@H]1C.Cl, reaction energy 16.8 ± 0.8 kcal/mol, Ea = 60.2 ± 0.8 kcal/mol  (loss of hydrogen chloride)
* C[C@@H]1[C@H](C)[C@H]2C[C@H]2[C@@H](C)[C@H]1Cl, reaction energy 10.5 ± 0.8 kcal/mol, Ea = 82.2 ± 2.2 kcal/mol
* C=C(CCC)C(C)/C(Cl)=C/C, reaction energy 21.2 ± 0.8 kcal/mol, Ea = 94.7 ± 2.1 kcal/mol

From N=C=C(F)C(Cl)(CO)CF
* N=C(Cl)/C(F)=C(\CO)CF, reaction energy -11.9 ± 0.7 kcal/mol, Ea = 31.5 ± 0.7 kcal/mol  ([1,3] shift of a group)
* NC1=C(F)C(Cl)(CF)CO1, reaction energy -25.6 ± 0.7 kcal/mol, Ea = 47.0 ± 0.7 kcal/mol
* N=C1OC[C@@](Cl)(CF)[C@H]1F, reaction energy -32.8 ± 0.7 kcal/mol, Ea = 53.4 ± 0.7 kcal/mol
* C=O.N=C/C(F)=C(\Cl)CF, reaction energy 8.0 ± 0.7 kcal/mol, Ea = 53.6 ± 0.7 kcal/mol  (loss of formaldehyde)
* OC[C@@](Cl)(CF)[C@]1(F)C=N1, reaction energy 3.9 ± 0.7 kcal/mol, Ea = 63.8 ± 0.7 kcal/mol

From CCO[C@@H]1CC=C(S)[C@H]1C
* CCO[C@@]12CC[C@]1(S)[C@H]2C, reaction energy 28.8 ± 0.7 kcal/mol, Ea = 81.7 ± 0.7 kcal/mol
* C.CCOC1C=CC(S)=C1, reaction energy 23.8 ± 0.7 kcal/mol, Ea = 85.4 ± 0.7 kcal/mol  (loss of methane)
* C=C[C@](S)(CC)[C@@H](C)C=O, reaction energy 5.6 ± 0.7 kcal/mol, Ea = 99.1 ± 2.1 kcal/mol